[R]CS(=O)(=O)Cl with hydroxylamine (addition): calculated barriers against R (gas phase, electronic energies; relative to separate molecules; closed-shell steps only; lowest routes found; machine-learned potential)

R = cyano: N#CCS(=O)(=O)Cl.NO → N#CCS(=O)(O)(Cl)NO

barrier, reaction energy (kcal/mol)
- fluoro  46.4 ± 0.6  34.2 ± 0.6
- chloro  47.5 ± 0.6  35.8 ± 0.6
- amino  45.5 ± 0.6  33.3 ± 0.6
- cyano  46.6 ± 0.6  33.5 ± 0.6
- 4-(trifluoromethyl)phenyl  49.0 ± 1.2  30.7 ± 1.2
- fluoromethyl  45.1 ± 0.7  36.5 ± 0.6
- bromo  45.9 ± 0.6  35.0 ± 0.6
- tert-butyl  50.7 ± 0.8  38.1 ± 0.8
- 4-methoxyphenyl  51.0 ± 1.1  37.7 ± 1.1
- acetoxy  53.3 ± 0.8  35.3 ± 0.8